Computed reactions and barriers (gas phase, no zero-point energy; relative to the pair in contact; products in contact; from a machine-learned potential)

C#Cc1c[cH:1]c(C#N)c[cH:2]1.C[C:3]#[O+:4] → C#CC1=C[C@H:1]2C(C#N)=C[C@@H:2]1[C:3](C)=[O+:4]2 ([4+2] cycloaddition): formed C1–O4, C2–C3; energy change 0.71 ± 0.04 eV   barrier 0.93 ± 0.04 eV

C#C[c:1]1cc[c:2](C#N)cc1.C[C:3]#[O+:4] → C#C[C@:1]12C=C[C@:2](C#N)(C=C1)[C:3](C)=[O+:4]2 ([4+2] cycloaddition): formed C1–O4, C2–C3; energy change 1.11 ± 0.04 eV   barrier 1.13 ± 0.04 eV

* * *

C(Oc1ccccc1)#[CH:1].[O+]#C[CH3:2] → C(=[O+]c1ccccc1)=[CH2:1].O=C=[CH2:2] (hydrogen transfer between molecules): broken C2–H3; formed C1–H3; energy change 0.06 ± 0.02 eV   barrier 0.54 ± 0.02 eV

* * *

C#Cc1c[cH:1]cc[cH:2]1.C[C:3]#[O+:4] → C#CC1=C[C@H:1]2C=C[C@@H:2]1[C:3](C)=[O+:4]2 ([4+2] cycloaddition): formed C1–O4, C2–C3; energy change 0.57 ± 0.02 eV   barrier 0.75 ± 0.02 eV

C#C[c:1]1cc[cH:2]cc1.C[C:3]#[O+:4] → C#C[C@:1]12C=C[C@H:2](C=C1)[O+:4]=[C:3]2C ([4+2] cycloaddition): formed C1–C3, C2–O4; energy change 0.79 ± 0.02 eV   barrier 1.02 ± 0.02 eV

C#Cc1cccc[cH:1]1.[O+]#C[CH3:2] → C#CC1=C[CH+]C=C[CH2:1]1.O=C=[CH2:2] (hydrogen transfer between molecules): broken C2–H3; formed C1–H3; energy change 1.21 ± 0.02 eV   barrier 1.24 ± 0.02 eV

* * *

C([CH3:3])#[O+:4].[CH:1]#[CH:2] → C(=[CH2:3])=[O+:4][CH:1]=[CH2:2] (addition): broken C3–H5; formed C1–O4, C2–H5; energy change 0.41 ± 0.01 eV   barrier 1.41 ± 0.01 eV

[CH:1]#[CH:2].[O+]#C[CH3:3] → [O+]#C[CH2:3][CH:2]=[CH2:1] (addition): broken C3–H4; formed C1–H4, C2–C3; energy change -1.44 ± 0.01 eV   barrier 2.04 ± 0.01 eV